Calculated reaction energies (gas phase, electronic energies; products apart; closed-shell steps only; from a machine-learned potential)

# C[Si@H]1S[C@@]12CCN=NC2

| product | reaction energy (kcal/mol) | kind |
|---|---|---|
| C=C(CC=[N+]=[N-])[SiH](C)S | 2 ± 1 |  |
| C[SiH]1[S+]=C2CC[N-]N1C2 | 20 ± 2 |  |
| C=C1CCS[SiH]1C.N#N | -61 ± 1 | loss of nitrogen |
| C[SiH](S)C1=CCN=NC1 | -11 ± 1 |  |
| C[SiH](S)C1=CN=NCC1 | -10 ± 1 |  |
| C[Si@@H]1[N+]2=NC[C@]1([S-])CC2 | 49 ± 2 | [1,5] shift of a group |

* * *

# CC1O[SiH2]CSC1=O

| product | reaction energy (kcal/mol) | kind |
|---|---|---|
| C[C@H](C=O)O[Si@H]1CS1 | 7 ± 1 |  |
| C[C@H]1O[Si@H](C)SC1=O | -31 ± 1 |  |
| CC1=C(O)SC[SiH2]O1 | 13 ± 1 | [1,3] hydrogen shift |
| C=CC(=O)SC[SiH2]O | 3 ± 1 |  |
| CC(=C=O)O[SiH2]CS | 36 ± 1 |  |
| CC(C=O)O[SiH2]C=S | 30 ± 1 |  |

* * *

# C/C(N)=C(\F)CCO

| product | reaction energy (kcal/mol) | kind |
|---|---|---|
| C=C(F)C(C)N.C=O | 23 ± 1 | loss of formaldehyde |
| CC(N)=C=CCO.F | 27 ± 1 | loss of hydrogen fluoride |
| C[C@H](N)[C@@]1(F)CCO1 | 1 ± 1 |  |
| C/C(N)=C(/C)F.C=O | 20 ± 1 | loss of formaldehyde |
| C/C(N)=C(\F)CC=O.[H][H] | 25 ± 1 | loss of hydrogen |

* * *

# C#CB1CCC1(C=C)CO

| product | reaction energy (kcal/mol) | kind |
|---|---|---|
| OC/C1=C\CC=C=BCC1 | 20 ± 1 | [3,3] sigmatropic shift |
| C#CBCCC(=C=C)CO | 13 ± 1 |  |
| OC/C1=C/CC=C=BCC1 | 13 ± 1 | [3,3] sigmatropic shift |
| C#CB1CC/C1=C\C.C=O | 17 ± 1 | loss of formaldehyde |
| C=C=BCC/C(C=C)=C/O | 13 ± 1 |  |
| C#CB(C=C)/C(=C\C)CO | -11 ± 1 |  |
| C#CB=CC/C(=C\C)CO | 18 ± 1 |  |
| C=CC12CCB=C1COC2 | 12 ± 1 |  |

* * *

# CC(C)(CO)C1=CCC1S

| product | reaction energy (kcal/mol) | kind |
|---|---|---|
| C=C/C(=C/S)C(C)(C)CO | -2 ± 1 | ring opening |
| C=O.CC(C)=C1CCC1S | 17 ± 1 | loss of formaldehyde |
| C=C/C(=C\S)C(C)(C)CO | -4 ± 1 | ring opening |
| C/C=C(\C=S)C(C)(C)CO | -5 ± 1 |  |
| CC(C)(CO)C1=CC=C1.S | 57 ± 1 | loss of hydrogen sulfide |
| CC1(C)CO[C@H]2C[C@H](S)[C@@H]21 | 15 ± 1 |  |

* * *

# CC/C=C1\C=CC=[O+]1

| product | reaction energy (kcal/mol) | kind |
|---|---|---|
| CC(C)=C1C=CC=[O+]1 | -9 ± 1 |  |
| CCC#C/C=C\C=[OH+] | 31 ± 1 |  |

* * *

# C#CCC(C=C)/C(F)=C\Cl

| product | reaction energy (kcal/mol) | kind |
|---|---|---|
| C=C=CC/C=C/C(F)=C\Cl | -6 ± 1 | [3,3] sigmatropic shift |
| C[C@H]1C=C=C[C@H]1/C(F)=C\Cl | 30 ± 2 |  |

* * *

# CC/C(OC=O)=C(/C)F

| product | reaction energy (kcal/mol) | kind |
|---|---|---|
| CCC(=O)C(C)F.[C-]#[O+] | -5 ± 1 | loss of carbon monoxide |
| CCC(=O)C(C)(F)C=O | -3 ± 1 | [1,3] shift of a group |
| CC/C(O)=C(/C)F.[C-]#[O+] | 9 ± 1 | loss of carbon monoxide |
| CC=C=C(C)F.O=CO | 27 ± 1 | loss of formic acid |
| C=C(F)C(=O)CC.C=O | 27 ± 1 | loss of formaldehyde |